Calculated reactions (gas phase, no zero-point energy; relative to separate molecules; closed-shell steps only)

CC(Br)SC=N.S=C1NSSS1
  CC(Br)SCNSC1=NSSS1   Ea = 286 ± 4 kJ/mol

* * *

CCC(=O)/C=C(/C)CBr
  CC/C(O)=C/C(C)=C\Br   Ea = 150 ± 3 kJ/mol
  C=C(/C=C(\O)CC)CBr   Ea = 273 ± 3 kJ/mol
  CCC(O)=C=C(C)CBr   Ea = 294 ± 3 kJ/mol
  CCC1=C[C@H](C)[C@H](Br)O1   Ea = 295 ± 3 kJ/mol
  C/C=C(O)/C=C(/C)CBr   Ea = 300 ± 3 kJ/mol
  C/C(C=C=O)=C\Br.CC   Ea = 339 ± 3 kJ/mol

* * *

CCC1=C(C)N1.CN1CC(=O)S1
  CC[C@]1([C@@]2(O)CN(C)S2)N=C1C   Ea = 43 ± 4 kJ/mol
  CC[C@]1(O[C@H]2CN(C)S2)N=C1C   Ea = 90 ± 4 kJ/mol
  CCC1=N[C@]1(C)O[C@@H]1CN(C)S1   Ea = 95 ± 4 kJ/mol

* * *

C[C@H](O)[C@](C)(O)[C@@](C)(O)P
  CC(=P)[C@@](C)(O)[C@H](C)O.O   Ea = 219 ± 3 kJ/mol
  CC(=O)[C@@](C)(O)[C@H](C)O.P   Ea = 239 ± 3 kJ/mol
  C=C[C@](C)(O)[C@@](C)(O)P.O   Ea = 304 ± 3 kJ/mol
  C/C(O)=C(/C)P.CC=O.O   Ea = 349 ± 3 kJ/mol
  CC(=O)C(C)O.CC(O)P   Ea = 381 ± 3 kJ/mol

* * *

CC1(P)CCC1.O=C/C=C/CS
  CC1(PC(/C=C\O)CS)CCC1   Ea = 147 ± 4 kJ/mol

* * *

C/C=C/[C@H](Br)[C@@H](C)NOC
  C/C=N/OC.CC/C=C/Br   Ea = 233 ± 9 kJ/mol
  C/C=C/C(Br)C(C)=N.CO   Ea = 254 ± 3 kJ/mol
  C/C=C/[C@H](Br)[C@@H](NC)OC   Ea = 379 ± 3 kJ/mol